Calculated reactions (gas phase, no zero-point energy; relative to separate molecules; products apart, ions in contact; closed-shell steps only; machine-learned potential)

C=N[N:1]1C[C:2]1(Cl)[NH2:3]>>C=N[NH:1]C[C:2](Cl)=[NH:3]
broken N1–C2, N3–H4; formed N1–H4
Ea = 126 ± 9 kJ/mol   reaction energy -91 ± 2 kJ/mol

C=NN1C[C:1]1([NH2:2])[Cl:3]>>C=NN1C[C:1]1=[NH:2].[ClH:3]
broken C1–Cl3, N2–H4; formed Cl3–H4
Ea = 142 ± 2 kJ/mol   reaction energy 89 ± 2 kJ/mol

NC1(Cl)[N:2](N=[CH2:1])[CH2:3]1>>NC1(Cl)[N:2]=N[CH2:1][CH2:3]1
broken N2–C3; formed C1–C3
Ea = 147 ± 2 kJ/mol   reaction energy -157 ± 2 kJ/mol

Cl[C:3]1([NH2:4])C[N:2]1N=[CH2:1]>>Cl[C:3](C/[N:2]=N/[CH3:1])=[NH:4]
broken N2–C3, N4–H5; formed C1–H5
Ea = 156 ± 2 kJ/mol   reaction energy -82 ± 2 kJ/mol

C=N[N:1]1[CH2:2][C:3]1(N)[Cl:4]>>C=N/[N:1]=[C:3](/N)[CH2:2][Cl:4]
broken N1–C2, C3–Cl4; formed C2–Cl4
Ea = 156 ± 9 kJ/mol   reaction energy -131 ± 2 kJ/mol

N[C:3]1(Cl)C[N:2]1N=[CH2:1]>>N[C:3]1(Cl)C[N:2]=N[CH2:1]1
broken N2–C3; formed C1–C3
Ea = 159 ± 9 kJ/mol   reaction energy -142 ± 2 kJ/mol


OCO[C@H:1]1[O:2][C@@H:3]2C[C@H:4]12>>OCO/[CH:1]=[CH:4]/C[CH:3]=[O:2]
broken C1–O2, C3–C4
Ea = 123 ± 1 kJ/mol   reaction energy -102 ± 1 kJ/mol


C[C@@H]1NN[C@:1](O)([Br:2])N1C>>CC1NN[C:1](O)=[N+]1C.[Br-:2]
broken C1–Br2
Ea = 2 ± 3 kJ/mol   reaction energy -70 ± 3 kJ/mol

C[C@@H]1NN[C@@:1](Br)([OH:2])[N:3]1C>>CC(NN[C:1](Br)=[O:2])[NH:3]C
broken C1–N3, O2–H4; formed N3–H4
Ea = 163 ± 3 kJ/mol   reaction energy -18 ± 3 kJ/mol

C[C@@H]1N[NH:1][C@@:2](Br)([OH:3])N1C>>CC1N[N:1]=[C:2](Br)N1C.[OH2:3]
broken N1–H4, C2–O3; formed O3–H4
Ea = 216 ± 3 kJ/mol   reaction energy 49 ± 3 kJ/mol

C[C@@H:1]1[NH:2]N[C@:3]([OH:4])([Br:5])[N:6]1C>>C/[CH:1]=[N:2]/N[C:3](=[O:4])[NH:6]C.[BrH:5]
broken C1–N6, N2–H7, C3–Br5, O4–H8; formed Br5–H8, N6–H7
Ea = 281 ± 3 kJ/mol   reaction energy -5 ± 3 kJ/mol


C[N:1]1CC[C@H](C#N)[C@H:2]1[OH:3]>>C[NH:1]CCC(C#N)[CH:2]=[O:3]
broken N1–C2, O3–H4; formed N1–H4
Ea = 139 ± 3 kJ/mol   reaction energy 36 ± 3 kJ/mol

CN1CC[C@H:1](C#[N:2])[C@H:3]1[OH:4]>>CN(CC[CH:1]=C=[NH:2])[CH:3]=[O:4]
broken C1–C3, O4–H5; formed N2–H5
Ea = 204 ± 3 kJ/mol   reaction energy 78 ± 3 kJ/mol

CN1CC[C@H:1](C#N)[C@H:2]1[OH:3]>>CN(CC[CH2:1]C#N)[CH:2]=[O:3]
broken C1–C2, O3–H4; formed C1–H4
Ea = 268 ± 3 kJ/mol   reaction energy -38 ± 3 kJ/mol

CN1[C@H](O)[C@@H:3](C#[N:4])[CH2:2][CH2:1]1>>CN(C(O)[CH:3]=C=[NH:4])[CH:1]=[CH2:2]
broken C1–H5, C2–C3; formed N4–H5
Ea = 358 ± 3 kJ/mol   reaction energy 169 ± 3 kJ/mol


C=[C:1]1[C@H:2]2[S:3][C@@:4]12Br>>C=[C:1]=[CH:2][C:4](Br)=[S:3]
broken C1–C4, C2–S3
Ea = 103 ± 9 kJ/mol   reaction energy -128 ± 2 kJ/mol

C=[C:1]1[C@@H:2]2[S:3][C@:4]12Br>>C=[C:1]=[C:4](Br)[CH:2]=[S:3]
broken C1–C2, S3–C4
Ea = 111 ± 9 kJ/mol   reaction energy -107 ± 2 kJ/mol


N1=[CH:2]C1=[S:1].O=C(F)[C:4]#[CH:3]>>O=C(F)[C:4]1=[CH:3][S:1]C2=N[CH:2]21
formed S1–C3, C2–C4
Ea = 74 ± 3 kJ/mol   reaction energy -185 ± 3 kJ/mol

FC(C#[CH:3])=[O:4].S=C1[CH:1]=[N:2]1>>FC1=C=[CH:3][N:2]2C(=S)[CH:1]2[O:4]1
formed C1–O4, N2–C3
Ea = 97 ± 3 kJ/mol   reaction energy 33 ± 3 kJ/mol

C#C[C:3](F)=[O:4].N1=[CH:2]C1=[S:1]>>C#C[C@@:3]1(F)[S:1]C2=N[C@H:2]2[O:4]1
formed S1–C3, C2–O4
Ea = 98 ± 3 kJ/mol   reaction energy 43 ± 3 kJ/mol

C1=N[C:2]1=[S:1].FC(C#[CH:3])=[O:4]>>FC1=C=[CH:3][S:1][C:2]2(C=N2)[O:4]1
formed S1–C3, C2–O4
Ea = 103 ± 3 kJ/mol   reaction energy 26 ± 3 kJ/mol

C1=[N:2]C1=[S:1].O=C(F)[C:4]#[CH:3]>>O=C(F)[C:4]1=[CH:3][N:2]2C=C2[S:1]1
formed S1–C4, N2–C3
Ea = 116 ± 3 kJ/mol   reaction energy -55 ± 3 kJ/mol


CNO[C@H:1](N)[C@H:2](OC)[Cl:3]>>CNO/[C:1](N)=[CH:2]\OC.[ClH:3]
broken C1–H4, C2–Cl3; formed Cl3–H4
Ea = 204 ± 3 kJ/mol   reaction energy 104 ± 3 kJ/mol

CO[C@H](Cl)[C@@H](N)[O:3][NH:2][CH3:1]>>CO[C@H](Cl)[C@@H](N)[OH:3].[CH2:1]=[NH:2]
broken C1–H4, N2–O3; formed O3–H4
Ea = 250 ± 3 kJ/mol   reaction energy -77 ± 3 kJ/mol

CN[O:1][C@@H:2]([C@@H](Cl)OC)[NH2:3]>>CN[OH:1].COC(Cl)[CH:2]=[NH:3]
broken O1–C2, N3–H4; formed O1–H4
Ea = 256 ± 3 kJ/mol   reaction energy 81 ± 3 kJ/mol

CNO[C@H](N)[C@@H:1]([Cl:2])[O:3][CH3:4]>>CNOC(N)[CH:1]=[O:3].[Cl:2][CH3:4]
broken C1–Cl2, O3–C4; formed Cl2–C4
Ea = 323 ± 3 kJ/mol   reaction energy 37 ± 3 kJ/mol


Br/C(=C/[NH2:1])[NH2:2]>>Br[C-](C=[NH:1])[NH3+:2]
broken N1–H3; formed N2–H3
Ea = 159 ± 2 kJ/mol   reaction energy 157 ± 1 kJ/mol

N/[CH:1]=[C:2](\N)[Br:3]>>N[CH:1]([C:2]N)[Br:3]
broken C2–Br3; formed C1–Br3
Ea = 164 ± 2 kJ/mol   reaction energy 110 ± 2 kJ/mol

N/C=[C:1](\[NH2:2])[Br:3]>>NC=[C:1]=[NH:2].[BrH:3]
broken C1–Br3, N2–H4; formed Br3–H4
Ea = 182 ± 2 kJ/mol   reaction energy 133 ± 2 kJ/mol

Br/C(=C/[NH2:1])[NH2:2]>>BrC(C=[NH:1])=[NH:2].[H:3][H:4]
broken N1–H3, N2–H4; formed H3–H4
Ea = 301 ± 2 kJ/mol   reaction energy 119 ± 2 kJ/mol